Calculated reaction energies (gas phase, electronic energies; reactants and products apart; ±3 kJ/mol)

Reactions of C#C/C(S)=C/O.C[C@@]1(F)C[C@H]1N

| product | reaction energy (kJ/mol) | kind |
|---|---|---|
| C#C[C@]1(S)[C@H](N)C[C@@](C)(F)[C@H]1O | -185 |  |
| C=C=C(S)[C@@H](O)[C@H]1[C@@H](N)[C@]1(C)F | -82 | addition |

Reactions of N[C@@]12C[C@@H]1O[C@@H]2Cl

| product | reaction energy (kJ/mol) | kind |
|---|---|---|
| N/C(=C\Cl)CC=O | -145 |  |
| NC1=COC1CCl | -24 |  |
| C[C@@H]1O[C@H](Cl)C1=N | -75 |  |
| C=CC(=N)C=O.Cl | -68 | loss of hydrogen chloride |

Reactions of CC1(C)NCC(O)(O)C1=O

| product | reaction energy (kJ/mol) | kind |
|---|---|---|
| CC1(C)NCC(=O)C1=O.O | 65 | loss of water |
| CC1(C)NC[C@@]2(O)O[C@@]12O | 92 |  |
| C=C(C)NCC(O)(O)C=O | 69 |  |
| CC1(C)N2CC(O)(O)C21O | 156 |  |
| CNC(C)(C)C(=O)C(=O)O | 3 |  |
| C=C(C)C(=O)C(O)(O)CN | 42 |  |